Computed reactions, easiest found (gas phase, no zero-point energy; products apart; machine-learned potential, ±3 kJ/mol)

**C=C(CON)OC1CNCN1**

| product | barrier (kJ/mol) | reaction energy (kJ/mol) |
|---|---|---|
| C1=NCNC1.CC(=O)CON | 119 | -4 |
| C=NC(CN)OC(=C)CON | 265 | 40 |
| NOC[C@H]1CN2CN[C@H](C2)O1 | 432 | -19 |
| C=C(CON)O/C=C\NCN | 442 | 52 |